Calculated reactions, lowest barriers found (electronic energies, gas phase; reactants and products apart; closed-shell steps only)

From CN(Cc1ccncc1)N=O
→ C/N=C/c1ccncc1.N=O: barrier 239 ± 3 kJ/mol, reaction energy 118 ± 9 kJ/mol
→ C=NCc1ccncc1.N=O: barrier 255 ± 3 kJ/mol, reaction energy 146 ± 3 kJ/mol
→ C=C1C=CN=CC1O/N=N/C: barrier 280 ± 3 kJ/mol, reaction energy 153 ± 3 kJ/mol
→ CN1CC2=C[C@@H]3N=C[C@H]2N1O3: barrier 304 ± 3 kJ/mol, reaction energy 267 ± 3 kJ/mol
→ CN(CC1=C=CN=CC1)N=O: barrier 473 ± 3 kJ/mol, reaction energy 311 ± 3 kJ/mol

From CN1CC1OCl.O=NC#CO
→ [O-][N+]#C[C@@H](O)CN1C[C@H]1OCl: barrier 98 ± 3 kJ/mol, reaction energy -251 ± 3 kJ/mol

From CC(=S)/N=C/Cl.C[C@@H]1C(=O)[C@H]1F
→ CC1=N[C@@H](Cl)O[C@]2(S1)[C@@H](C)[C@@H]2F: barrier 26 ± 4 kJ/mol, reaction energy -170 ± 4 kJ/mol
→ CC(=S)[C@@H](F)[C@H](C)C(=O)/N=C\Cl: barrier 146 ± 4 kJ/mol, reaction energy -243 ± 4 kJ/mol
→ C/C(S)=N/[C@@H](Cl)[C@@]1(F)C(=O)[C@H]1C: barrier 148 ± 4 kJ/mol, reaction energy -91 ± 4 kJ/mol
→ C/C(S)=N/[C@@H](Cl)C[C@@H]1C(=O)[C@H]1F: barrier 170 ± 4 kJ/mol, reaction energy -90 ± 4 kJ/mol

From C=C1C[C@@H](C)C=C[C@@H]1Br
→ Br.C=C1C=CC=C(C)C1: barrier 144 ± 3 kJ/mol, reaction energy 58 ± 3 kJ/mol
→ CC1=C[C@H]2[C@H](Br)[C@@]2(C)C1: barrier 312 ± 3 kJ/mol, reaction energy 40 ± 3 kJ/mol

From S=C(Cl)N1CCC1Br
→ Br.S=C(Cl)N1C=CC1: barrier 183 ± 2 kJ/mol, reaction energy 116 ± 2 kJ/mol
→ S/C(Cl)=N\C/C=C/Br: barrier 232 ± 2 kJ/mol, reaction energy 39 ± 2 kJ/mol
→ C=CC(Br)/N=C(\S)Cl: barrier 277 ± 9 kJ/mol, reaction energy 29 ± 2 kJ/mol
→ ClC1=NCCC(Br)S1: barrier 291 ± 2 kJ/mol, reaction energy -59 ± 2 kJ/mol

From CN(O)[C@@H]1C[C@H]1SS
→ C=N[C@@H]1C[C@H]1SS.O: barrier 246 ± 2 kJ/mol, reaction energy -91 ± 2 kJ/mol
→ C/N=C1\CC1SS.O: barrier 291 ± 3 kJ/mol, reaction energy -44 ± 2 kJ/mol

From C=N[C@@]1(C)C[C@@H](N)CCC1=S
→ C[C@]12C[C@@H](N)CC=C1SCN2: barrier 193 ± 3 kJ/mol, reaction energy -71 ± 3 kJ/mol
→ C[C@]12C[C@H](CCC1=S)NCN2: barrier 232 ± 3 kJ/mol, reaction energy -33 ± 3 kJ/mol
→ C=NC1(C)C=CCCC1=S.N: barrier 318 ± 3 kJ/mol, reaction energy 64 ± 3 kJ/mol
→ C=NC(C)(C)C(=S)CCC=N: barrier 450 ± 3 kJ/mol, reaction energy 73 ± 3 kJ/mol
→ C=NC(C)(CC=N)C(=S)CC: barrier 455 ± 3 kJ/mol, reaction energy 72 ± 3 kJ/mol

From CC1(C=N)N=N1.COC=C=O
→ COC#COC(N)C1(C)N=N1: barrier 136 ± 3 kJ/mol, reaction energy 58 ± 3 kJ/mol
→ COC(C=O)C(=N)C1(C)N=N1: barrier 182 ± 3 kJ/mol, reaction energy -147 ± 3 kJ/mol
→ COC(=C=O)C(N)C1(C)N=N1: barrier 208 ± 9 kJ/mol, reaction energy -84 ± 3 kJ/mol